Lowest calculated barriers found (electronic energies, gas phase; relative to separate molecules; ±0.04 eV)

Reactions of FC1CC=C1Br.NC#CNCO
* NC1=[C-][NH+](CO)C2(Br)C(F)CC12, ΔE -0.59 eV; barrier 0.72 eV
* N=C=C(NCO)[C@]1(Br)CC[C@@H]1F, ΔE -1.81 eV; barrier 1.02 eV
* NC#CNCO[C@]1(Br)CC[C@@H]1F, ΔE -1.01 eV; barrier 2.37 eV